Lowest calculated barriers found (gas phase, no zero-point energy; relative to the pair in contact; products in contact; ±0.8 kcal/mol)

{"reactant": "C=CC(=O)CCF.C=[N+]([O-])[O-]", "reactions_kcal_mol": [{"product": "O=[N+]([O-])CC/C=C(/[O-])CCF", "barrier": 9.2, "reaction_energy": -10.9, "type": "addition"}, {"product": "C=CC([O-])(CCF)C[N+](=O)[O-]", "barrier": 11.9, "reaction_energy": 6.5, "type": "addition"}, {"product": "C[N+](=O)[O-].[CH-]=CC(=O)CCF", "barrier": 38.1, "reaction_energy": 35.1, "type": "hydrogen transfer between molecules"}]}
{"reactant": "C=[N+]([O-])[O-].O=S(=O)(Cl)CC(F)F", "reactions_kcal_mol": [{"product": "C=[N+]([O-])O.O=S([O-])(Cl)=CC(F)F", "barrier": 5.6, "reaction_energy": 3.1, "type": "hydrogen transfer between molecules"}, {"product": "C=[N+]([O-])OS(=O)(=O)CC(F)F.[Cl-]", "barrier": 6.8, "reaction_energy": -7.8, "type": "substitution at sulfur"}, {"product": "C[N+](=O)[O-].O=S(=O)(Cl)C[C-](F)F", "barrier": 34.3, "reaction_energy": 30.1, "type": "hydrogen transfer between molecules"}]}